[2+2] cycloaddition, calculated (gas phase, no zero-point energy; relative to separate molecules; closed-shell steps only; machine-learned potential, ±0.03 eV)

(reaction energy; eV)
C=CC.NCOC(=O)F | C[C@H]1CO[C@]1(F)OCN | 0.29
C=C(C)NCl.CNN=C=C=S | CNN=C=C1CC(C)(NCl)S1 | -1.15
C=C(F)C(C)F.C=CCC | CC[C@@H]1C[C@](F)([C@H](C)F)C1 | -1.14
C=CCC(=N)O.O=C=C=NO | C=CCC1(O)NC(=O)/C1=N/O | -1.85
NC(F)=C=CO.O=C1CSN=C1Cl | N[C@]1(F)O[C@@]2(CSN=C2Cl)/C1=C\O | -1.47
C=CC.NCOC(=O)F | C[C@H]1C[C@@](F)(OCN)O1 | 0.16